Hydrogen shift, calculated reaction energy and barrier (gas phase, no zero-point energy; closed-shell steps only; ±0.6 kcal/mol)

reaction energy, barrier in kcal/mol
- CC1=NOC=CC1 → CC1=CC=C[OH+][N-]1: +51.5, 56.2
- CC1=NC(=S)CNC1 → CC1C[NH+]=CC([S-])=N1: +16.1, 59.0
- CC1CN(N)C(N)=CN1 → CC1[CH-]N(N)C(N)=C[NH2+]1: +60.4, 71.3
- C/C=C1/CC(=S)NC1=O → C/C=C1/C=C([S-])[NH2+]C1=O: +39.9, 86.2
- FC1(F)C2NCCN21 → FC1(F)C2[NH2+]C[CH-]N21: +81.5, 88.6
- NC1=NCNC1=S → NC1=NC=[NH+]C1[S-]: +22.7, 98.3